Calculated reaction path (gas phase, no zero-point energy; ±2 kJ/mol)

C=CC(CS)CSC → C/C=C/CSC.C=S

Reactant (Å):
C 0.684 -0.309 2.120
C 0.805 0.418 1.009
C -0.228 0.493 -0.071
C -0.958 1.842 -0.044
S -2.054 2.072 1.379
C 0.392 0.315 -1.460
S 1.408 -1.160 -1.673
C 0.191 -2.429 -1.295
H 1.456 -0.314 2.875
H -0.191 -0.922 2.293
H 1.695 1.023 0.861
H -0.974 -0.286 0.097
H -1.612 1.927 -0.912
H -0.242 2.662 -0.090
H -1.115 1.888 2.315
H 1.063 1.148 -1.678
H -0.395 0.320 -2.216
H -0.089 -2.410 -0.243
H -0.692 -2.317 -1.920
H 0.658 -3.386 -1.515

Transition state (Å), 173 kJ/mol above it:
C 0.194 0.178 2.378
C 0.727 0.340 1.056
C -0.114 0.253 -0.045
C -1.064 1.953 0.102
S -1.850 2.239 1.572
C 0.448 0.316 -1.442
S 1.489 -1.097 -1.888
C 0.316 -2.438 -1.630
H 0.910 0.259 3.188
H -0.472 -0.670 2.499
H 1.693 0.816 0.923
H -0.991 -0.374 0.077
H -1.700 1.664 -0.729
H -0.264 2.629 -0.186
H -0.547 1.092 2.445
H 1.101 1.183 -1.551
H -0.355 0.411 -2.173
H 0.046 -2.532 -0.581
H -0.578 -2.294 -2.235
H 0.813 -3.351 -1.948

Product (Å), at 99 kJ/mol:
C 0.332 0.431 2.545
C 0.787 0.566 1.128
C 0.320 -0.161 0.112
C -1.783 2.391 0.192
S -2.542 2.817 1.547
C 0.775 -0.007 -1.301
S 1.631 -1.461 -1.966
C 0.237 -2.594 -2.089
H 1.168 0.190 3.202
H -0.418 -0.353 2.639
H 1.544 1.317 0.925
H -0.436 -0.915 0.309
H -2.159 1.604 -0.453
H -0.867 2.876 -0.131
H -0.104 1.365 2.903
H 1.487 0.813 -1.385
H -0.065 0.210 -1.967
H -0.175 -2.826 -1.111
H -0.539 -2.178 -2.730
H 0.612 -3.510 -2.537

Bond lengths, start to saddle to product (Å; atoms in order): C3–C4 1.53, 1.95, 3.31; S5–H15 1.34, 1.94, 3.14; C1–H15 2.85, 1.18, 1.09


CCOC1COC=C1C → CC1=CCOC1.CC=O (loss of acetaldehyde)

Reactant (Å):
C 2.096 1.162 0.111
C 0.685 1.468 0.578
O 0.125 0.491 1.445
C -0.341 -0.725 0.870
C 0.742 -1.726 0.445
O 0.798 -1.703 -0.996
C -0.361 -1.103 -1.393
C -1.097 -0.559 -0.421
C -2.387 0.176 -0.543
H 2.746 0.969 0.963
H 2.488 2.024 -0.431
H 2.125 0.307 -0.562
H 0.683 2.381 1.171
H 0.034 1.629 -0.285
H -0.954 -1.153 1.663
H 1.723 -1.482 0.840
H 0.460 -2.735 0.742
H -0.543 -1.127 -2.456
H -3.175 -0.319 0.026
H -2.296 1.190 -0.151
H -2.707 0.237 -1.582

Transition state (Å), 196 kJ/mol above it:
C 2.316 1.160 0.022
C 0.843 1.239 0.393
O 0.434 0.554 1.420
C -0.685 -1.195 0.826
C 0.511 -1.944 0.347
O 0.719 -1.428 -0.988
C -0.278 -0.538 -1.222
C -1.285 -0.585 -0.240
C -2.463 0.326 -0.207
H 2.914 1.597 0.821
H 2.514 1.708 -0.900
H 2.621 0.125 -0.116
H 0.435 2.262 0.321
H 0.291 0.750 -0.636
H -1.111 -1.331 1.806
H 1.397 -1.754 0.947
H 0.337 -3.020 0.267
H -0.371 -0.231 -2.254
H -3.177 0.006 0.549
H -2.143 1.339 0.047
H -2.973 0.360 -1.169

Product (Å), at 11 kJ/mol:
C 3.431 0.255 0.335
C 2.346 1.049 0.990
O 1.897 0.816 2.088
C -1.441 -1.174 0.474
C 0.041 -1.351 0.383
O 0.466 -0.392 -0.594
C -0.659 0.333 -1.084
C -1.849 -0.218 -0.356
C -3.226 0.299 -0.589
H 4.282 0.905 0.129
H 3.060 -0.120 -0.618
H 3.740 -0.569 0.972
H 1.962 1.902 0.404
H -0.521 1.402 -0.888
H -2.068 -1.753 1.135
H 0.548 -1.146 1.329
H 0.324 -2.353 0.047
H -0.740 0.197 -2.167
H -3.952 -0.231 0.023
H -3.286 1.362 -0.350
H -3.511 0.188 -1.636

Bond lengths, start to saddle to product (Å; atoms in order): C2–H14 1.09, 1.27, 3.45; O3–C4 1.42, 2.16, 4.21; C7–H14 2.97, 1.52, 1.10


C=C=C/C=C(/F)[C@@H](C)[C@@H](C)O → C=C/C=C\C(F)=C(\C)C(C)O ([1,5] hydrogen shift)

Reactant (Å):
C -1.850 2.293 -0.886
C -0.591 2.467 -0.580
C 0.669 2.670 -0.269
C 1.542 1.766 0.488
C 1.465 0.435 0.518
F 2.357 -0.211 1.321
C 0.535 -0.498 -0.176
C 1.298 -1.618 -0.883
C -0.532 -1.018 0.809
C -1.640 -1.778 0.118
O 0.018 -1.900 1.778
H -2.138 1.808 -1.809
H -2.636 2.631 -0.226
H 1.107 3.613 -0.572
H 2.336 2.225 1.060
H 0.004 0.103 -0.916
H 2.067 -1.201 -1.532
H 1.770 -2.281 -0.163
H 0.622 -2.207 -1.497
H -0.962 -0.142 1.307
H -2.103 -1.161 -0.653
H -2.400 -2.057 0.845
H -1.256 -2.689 -0.337
H 0.771 -1.471 2.194

Transition state (Å), 122 kJ/mol above it:
C -1.785 1.834 -1.035
C -0.502 1.718 -0.695
C 0.467 2.382 0.032
C 1.540 1.718 0.646
C 1.700 0.364 0.468
F 2.961 -0.117 0.572
C 0.709 -0.492 -0.093
C 1.217 -1.686 -0.870
C -0.488 -0.785 0.824
C -1.633 -1.475 0.119
O -0.081 -1.664 1.869
H -2.204 1.275 -1.858
H -2.464 2.459 -0.465
H 0.537 3.459 -0.065
H 2.366 2.287 1.048
H 0.102 0.479 -0.862
H 2.128 -1.442 -1.411
H 1.428 -2.518 -0.198
H 0.468 -2.015 -1.588
H -0.831 0.160 1.252
H -1.958 -0.900 -0.746
H -2.470 -1.582 0.804
H -1.330 -2.469 -0.206
H 0.577 -1.208 2.399

Product (Å), at -61 kJ/mol:
C -1.990 2.571 -1.046
C -0.864 1.886 -0.808
C 0.153 2.340 0.123
C 1.263 1.665 0.466
C 1.642 0.328 0.003
F 2.893 0.352 -0.532
C 1.004 -0.845 0.085
C 1.615 -2.112 -0.435
C -0.320 -0.960 0.799
C -1.372 -1.690 -0.012
O -0.152 -1.726 1.996
H -2.721 2.219 -1.758
H -2.198 3.499 -0.531
H 0.005 3.326 0.552
H 1.996 2.149 1.099
H -0.675 0.958 -1.333
H 2.665 -1.979 -0.675
H 1.514 -2.903 0.306
H 1.101 -2.441 -1.339
H -0.687 0.033 1.056
H -1.556 -1.182 -0.956
H -2.302 -1.731 0.552
H -1.052 -2.710 -0.216
H 0.486 -1.267 2.547

Bond lengths, start to saddle to product (Å; atoms in order): C7–H16 1.09, 1.38, 2.84; C2–H16 2.46, 1.39, 1.08